[1,3] hydrogen shift, calculated (gas phase, no zero-point energy; closed-shell steps only; ±2 kJ/mol)

(barrier, reaction energy; kJ/mol)
CN(CS)/N=C/O | C[NH+](C[S-])/N=C/O | 129 | 94
CC1CN(S)N1S | CC1CN([S-])[NH+]1S | 140 | 103
C/C=C\CC(N)=C=N | C/C=C\CC(=N)C=N | 201 | -76
O=C(O)C(C(=O)O)[N+](=O)[O-] | O=C(O)C(C(=O)O)=[N+]([O-])O | 213 | 21
CS(=O)C(C(=O)O)C(=O)O | [CH2-][S+](O)C(C(=O)O)C(=O)O | 225 | 131
N/C=C1\C(=O)C1Cl | N=C[C@@H]1C(=O)[C@H]1Cl | 235 | 3
C#C[C@@H](N=N)[C@](C)(CC)CO | C#C/C(=N/N)C(C)(CC)CO | 263 | -17
C=C1NCC(O)=C1N | CC1=NCC(O)=C1N | 267 | -30
C#CCC(C(=O)O)C(=O)O | C#CCC(C(=O)O)=C(O)O | 277 | 30
CO[C@@H](C/C=C/N)[C@H](O)P | CO[C@@H](CCC=N)[C@H](O)P | 302 | -4